Lowest calculated barriers found (electronic energies, gas phase; products apart; from a machine-learned potential)

Reactions of CCC1=C[C@@H](C)C[C@H]1F
1. CCC1=CC(C)C=C1.F; reaction energy 12 ± 1 kcal/mol, activation energy 54 ± 1 kcal/mol  (loss of hydrogen fluoride)
2. CC[C@]12C[C@H](C[C@H]1F)C2; reaction energy 12 ± 1 kcal/mol, activation energy 82 ± 2 kcal/mol
3. CCC1=C[C@@H](C)[C@@H](F)C1; reaction energy 0 ± 1 kcal/mol, activation energy 83 ± 1 kcal/mol